Addition, calculated (electronic energies, gas phase; relative to separate molecules; closed-shell steps only; machine-learned potential)

(reaction energy, barrier; kcal/mol)
- C/C=C/OC(F)(F)F.c1c[nH]cn1 → C[C@H](COC(F)(F)F)[C@H]1C=NC=N1: -9.3 ± 0.9, 51.7 ± 0.9
- C/C=C\[SiH3].Nc1ccccc1 → C/C=C(\[SiH3])C1C=CCC=C1N: 9.5 ± 0.8, 63.1 ± 0.8
- C=CC=C.c1ccncc1 → C=C=CCC1C=CC=NC1: 22.7 ± 0.7, 62.7 ± 0.7
- C=C/C=C/CO.CS → C=CCC(CO)SC: -19.8 ± 0.6, 56.9 ± 0.6
- C=C(C)CC#N.C=CO → C=C(CC#N)CCCO: -19.0 ± 0.6, 38.2 ± 2.1
- C=CC=C.N → C=CC(C)N: -13.1 ± 0.3, 60.0 ± 0.3
- C=C/C=C/F.c1ccncc1 → FC/C=C\Cc1ccccn1: -22.3 ± 0.8, 45.9 ± 2.1
- C#C/C=C/C=C.CC(=O)O → C#CC(/C=C\C)CC(=O)O: -15.3 ± 0.4, 51.4 ± 2.0
- C=C/C=C/C(F)(F)F.O=CO → CC(/C=C/C(F)(F)F)OC=O: -13.6 ± 0.8, 37.6 ± 0.8
- C/C=C\c1ccc(Cl)cc1.C=CO → CC(CC=O)Cc1ccc(Cl)cc1: -31.8 ± 0.9, 30.0 ± 0.9
- C=C(C)C.CC(=O)O → C=C(O)OC(C)(C)C: 11.9 ± 0.3, 45.2 ± 0.3
- C=C(C)S(C)=O.O → CS(=O)C(C)(C)O: -19.7 ± 0.5, 56.1 ± 0.5
- C=C/C=C/C(=O)OC.Cl → C=CC(Cl)CC(=O)OC: -12.4 ± 0.6, 40.6 ± 0.6
- BO.C=CC → CCCBO: -33.1 ± 0.3, 12.1 ± 0.3
- C=C/C=C/C(F)F.F → C=CC(F)CC(F)F: -11.3 ± 0.6, 50.0 ± 0.6